Calculated relative energies of isomers, kJ/mol (electronic energies, gas phase; best shapes found; machine-learned potential)

C=C[C@H]1CO[C@@H](C)C1 < C=CC(C=O)CCC < C=CC(=C)CC(C)O < C=CC(/C=C/C)CO < C=CCC(C=C)CO
0, 6 ± 1, 22 ± 1, 44 ± 1, 52 ± 1

---

C=C(C)c1coc(C)n1 < C=C1N=C(C(=C)C)CO1 < C=C(C)C(=C)COC#N < C=C=NC(C=O)C(=C)C < CC1=C2COC(=N2)CC1
0, 73 ± 3, 150 ± 3, 184 ± 3, 358 ± 3

---

CC/C=C(/CC)C(C)=N < C/C=C/C(CC)=C(/C)N < C=C(N)/C(=C\CC)CC < CC/C(=C(\C)N)C1CC1 < C=C/C(CC)=C(/C)NC < CCCC1(CC)CC1=N
0, 2 ± 3, 17 ± 3, 46 ± 3, 48 ± 3, 95 ± 3

---

CSC(=O)CC(C)C < COC(=S)CC(C)C < CO/C(S)=C\C(C)C ≈ CO/C(S)=C/C(C)C < CO[C@@]1(S)C[C@@H](C)C1
0, 58 ± 2, 134 ± 2, 134 ± 2, 138 ± 2

---

C=C1CCC1(C)C#N < C=C1CCC1=C=NC < CC1=C(C2=NC2)CC1 < C=N[C]C1=C(C)CC1 < C#CCCC#CNC
0, 135 ± 2, 151 ± 2, 210 ± 2, 228 ± 2

---

OC1COC(=[OH+])C1 < O=C(O)CC1C[OH+]1 < OC(=[OH+])CC1CO1 < OCC1CC(=[OH+])O1 < [O+]#CCC(O)CO
0, 74 ± 1, 75 ± 1, 77 ± 1, 97 ± 1